Calculated reaction path (gas phase, no zero-point energy; ±0.6 kcal/mol)

CCC1=NSCC1F → CCc1ccsn1.F (loss of hydrogen fluoride)

16
reactant, positions in Å
C 0.229 1.860 1.180
C 1.117 0.665 0.833
C 0.556 -0.151 -0.287
N 1.139 -0.227 -1.426
S 0.338 -1.226 -2.529
C -1.122 -1.452 -1.468
C -0.672 -1.013 -0.090
F -0.281 -2.114 0.675
H 0.125 2.522 0.323
H -0.767 1.543 1.488
H 0.663 2.429 2.001
H 1.226 0.020 1.707
H 2.108 1.002 0.539
H -1.924 -0.810 -1.827
H -1.454 -2.488 -1.460
H -1.469 -0.520 0.464

16
transition state, 49.5 kcal/mol above the reactant
C 0.312 1.760 1.356
C 1.140 0.605 0.798
C 0.496 -0.062 -0.374
N 1.169 -0.289 -1.480
S 0.293 -1.073 -2.621
C -1.142 -1.233 -1.611
C -0.846 -0.559 -0.381
F -0.637 -2.325 0.476
H 0.145 2.524 0.598
H -0.658 1.417 1.715
H 0.826 2.221 2.196
H 1.284 -0.153 1.570
H 2.124 0.950 0.487
H -2.123 -1.217 -2.064
H -0.981 -2.222 -0.897
H -1.589 -0.305 0.357

16
product, -14.2 kcal/mol relative to the reactant
C 0.338 1.894 1.224
C 1.040 0.615 0.777
C 0.395 0.003 -0.428
N 1.098 -0.180 -1.530
S 0.156 -0.870 -2.690
C -1.243 -0.945 -1.733
C -0.966 -0.421 -0.498
F -0.285 -3.234 0.594
H 0.331 2.630 0.423
H -0.695 1.698 1.511
H 0.845 2.330 2.082
H 1.029 -0.116 1.588
H 2.081 0.813 0.531
H -2.176 -1.346 -2.096
H -0.457 -2.500 0.061
H -1.680 -0.332 0.306

Changing bonds at start, saddle and product (Å; atoms numbered as listed): C6-H15 1.09, 1.23, 2.50; C7-F8 1.40, 1.97, 3.09; F8-H15 2.46, 1.42, 0.92